Calculated relative energies of isomers, eV (gas phase, electronic energies; best shapes found; ±0.03 eV)

CN1CCCOC1[SiH2]N  0.00
C[C@H]1CO[C@@H]([SiH2]N)N1C  0.04
CNC1OCCCN[SiH2]1  0.28
C=CCOC(NC)[SiH2]N  0.73
C=CCOC([NH2+]C)[SiH-]N  2.53

C/C(Cl)=C/Cl  0.00
C=C(Cl)CCl  0.07
C=CC(Cl)Cl  0.22
ClC1(Cl)CC1  0.55